Easiest reactions found, calculated (gas phase, no zero-point energy; products apart; ±3 kJ/mol)

{
 "reactant": "C[C@H]1CC=N[C@]1(Cl)[C@@H](N)O",
 "reactions_kj_mol": [
  {
   "product": "C[C@H]1CC=N[C@]1(Cl)C=O.N",
   "reaction_energy": 58,
   "barrier": 163,
   "type": "loss of ammonia"
  },
  {
   "product": "C[C@H]1CC=N[C@]1(Cl)C=N.O",
   "reaction_energy": 64,
   "barrier": 253,
   "type": "loss of water"
  },
  {
   "product": "C[C@H]1CC=N[C@H]1Cl.NC=O",
   "reaction_energy": 20,
   "barrier": 297
  }
 ]
}